Loss of propene, calculated barrier (gas phase, no zero-point energy; closed-shell steps only; from a machine-learned potential, ±0.6 kcal/mol)

barrier in kcal/mol
C=CC(N)(C(C)C)N(C)CN → C/C=C(/N)N(C)CN.C=CC: 57
C=C=C(CCC)C(=N)N → C=CC.CC#CC(=N)N: 57
CCC(=C=C=O)OC(C)C → C=CC.CCC(=O)C=C=O: 43
CCCN1CC1CC → C=CC.CCC1CN1: 79
CC#CC(C)(CO)C(C)C → C=CC.CC=C=C(C)CO: 66
CC(C)=NCC(C)C → C=CC.C=NC(C)C: 62
C=CC[C@@]1(C)C[C@@H](F)CNS1 → C=C1CC(F)CNS1.C=CC: 59
CCCC(C)=C=S → C=CC.CC#CS: 57